Isomers by computed energy, kcal/mol (electronic energies, gas phase; best shapes found; ±0.6 kcal/mol)

| isomer | energy |
|---|---|
| C[C@H]1C=N[C@H](N)P1C | 0 |
| C[C@H]1[C@H](/N=C\N)P1C | 12 |
| CC(C=N)P(C)C=N | 15 |

| isomer | energy |
|---|---|
| O=C1NC(=O)[C@H](c2ccc(Cl)cc2)[C@@H]1F | 0 |
| O=C=NC(=O)C(CF)c1ccc(Cl)cc1 | 13 |
| O=C1N=C(O)[C@@H](F)[C@H]1c1ccc(Cl)cc1 | 16 |

| isomer | energy |
|---|---|
| C=C1CCBC1C | 0 |
| BC(C)C(=C)C=C | 23 |
| C=C[C@]1(C)B[C@H]1C | 38 |

| isomer | energy |
|---|---|
| C=C1CC(CC)=C1C#N | 0 |
| CC1=C(C#N)C2(CC2)C1 | 8 |
| C=C(C)C(C#N)=C1CC1 | 9 |
| CCC1=C(C#N)C(C)=C1 | 30 |
| C=C1CC2(CC2)C1=C=N | 37 |
| CC(=C=C=N)CC1=CC1 | 66 |

| isomer | energy |
|---|---|
| C=C1[C@H](C)[C@H](O)C[C@H]1C | 0 |
| CC[C@]1(C)OC=C[C@H]1C | 2 |
| C=C1[C@@H](C)CCO[C@H]1C | 4 |
| C/C=C(\CC=O)C(C)C | 7 |
| C/C=C(\C)C(C)CC=O | 7 |
| C/C=C(\C)C(C)/C=C/O | 15 |

| isomer | energy |
|---|---|
| CC(C)[C@H]1C(=O)NC(=O)[C@H]1C(F)F | 0 |
| CC(C)C(CC(F)F)C(=O)N=C=O | 15 |
| CC(C)[C@H]1C(O)=NC(=O)[C@H]1C(F)F | 16 |